Easiest reactions found, calculated (electronic energies, gas phase; reactants and products apart; closed-shell steps only; machine-learned potential)

CP1CCS[Si]1(C)SC#N

| product | barrier (kcal/mol) | reaction energy (kcal/mol) | kind |
|---|---|---|---|
| CP1CCS[Si]1(C)N=C=S | 32.2 ± 0.7 | -14.8 ± 0.7 | [1,3] shift of a group |
| [C-]#[N+][Si]1(C)SSCCP1C | 50.8 ± 0.7 | 8.2 ± 0.7 |  |
| C=[Si]1SCCP1C.N#CS | 68.6 ± 0.7 | 72.4 ± 0.7 |  |
| CP1CC[S+]1[Si](C)([S-])C#N | 70.5 ± 2.1 | 16.4 ± 0.7 |  |
| C=CP(C)[Si](C)(S)SC#N | 72.2 ± 0.8 | 18.0 ± 0.7 |  |

CC1(C)CCC(F)C1

| product | barrier (kcal/mol) | reaction energy (kcal/mol) | kind |
|---|---|---|---|
| CC1(C)C=CCC1.F | 61.4 ± 0.6 | 13.7 ± 0.6 | loss of hydrogen fluoride |
| CC1(C)CCCC1F | 83.0 ± 0.6 | -0.2 ± 0.6 |  |
| C[C@H]1C[C@@H](F)C[C@H]1C | 129.6 ± 2.1 | 1.6 ± 0.6 |  |

OC1=C2C=CC2C1

| product | barrier (kcal/mol) | reaction energy (kcal/mol) | kind |
|---|---|---|---|
| C=C(O)C1=CC=C1 | 28.3 ± 0.5 | -6.4 ± 0.3 | ring opening |
| OC1=C=CC=CC1 | 28.8 ± 0.3 | -28.6 ± 0.3 | ring opening |
| OC1=CC2CC=C12 | 40.8 ± 0.3 | 1.9 ± 0.3 | [1,5] hydrogen shift |
| O=C1CC2CC=C12 | 51.5 ± 0.3 | -20.3 ± 0.3 | [1,5] hydrogen shift |
| O=C[C@]12C=C[C@H]1C2 | 59.3 ± 0.3 | -27.6 ± 0.3 |  |
| O[C@]12C[C@]13CC=C32 | 69.6 ± 0.4 | 51.3 ± 0.3 |  |

C#CC(C)N=O.O=C1C(F)=C1F

| product | barrier (kcal/mol) | reaction energy (kcal/mol) | kind |
|---|---|---|---|
| C[C@H](N=O)C1=COC2=C(F)[C@]12F | 31.6 ± 0.8 | -15.1 ± 0.8 | [4+2] cycloaddition |
| CC(=C=CC1(O)C(F)=C1F)N=O | 40.7 ± 0.8 | -12.5 ± 0.8 | addition |

CC(=C=C(Cl)CBr)C(C)C

| product | barrier (kcal/mol) | reaction energy (kcal/mol) | kind |
|---|---|---|---|
| CC(C)=C(C)C#CCBr.Cl | 49.0 ± 0.7 | 15.1 ± 0.7 | loss of hydrogen chloride |
| C=C(C#CCBr)C(C)C.Cl | 50.1 ± 0.7 | 17.5 ± 0.7 | loss of hydrogen chloride |
| CC1=C[C@](Cl)(CBr)C[C@@H]1C | 108.6 ± 0.7 | -32.2 ± 0.7 |  |

COC(=O)c1ccncn1

| product | barrier (kcal/mol) | reaction energy (kcal/mol) | kind |
|---|---|---|---|
| CO/C([O-])=C1\C=CN=C=[NH+]1 | 93.4 ± 0.7 | 47.2 ± 0.7 | [1,2] hydrogen shift |
| CO/C([O-])=C1\CC=NC#[N+]1 | 101.3 ± 0.7 | 76.4 ± 0.7 | [1,4] hydrogen shift |
| O=C1OCC2C=NCN=C12 | 104.4 ± 0.7 | 19.5 ± 0.7 |  |

C/C([SiH3])=C(/C)C(C)O

| product | barrier (kcal/mol) | reaction energy (kcal/mol) | kind |
|---|---|---|---|
| C[C@H]1O[C@]1(C)[C@H](C)[SiH3] | 67.2 ± 0.6 | 7.6 ± 0.6 |  |
| C=C/C(C)=C(\C)[SiH3].O | 69.1 ± 0.6 | 10.6 ± 0.6 | loss of water |
| C[C@H]([SiH3])[C@@]1(C)O[C@H]1C | 70.0 ± 0.6 | 7.5 ± 0.6 |  |
| C.C=C([SiH3])/C(C)=C/O | 74.0 ± 0.6 | 17.0 ± 0.6 | loss of methane |
| C.C/C([SiH3])=C(/C)C=O | 88.8 ± 0.6 | 8.4 ± 0.6 | loss of methane |

COC[C@]12O[C@H]1C=C2F

| product | barrier (kcal/mol) | reaction energy (kcal/mol) | kind |
|---|---|---|---|
| COCC1=C(F)[C@@H]2O[C@H]12 | 18.9 ± 0.6 | 0.5 ± 0.6 | [1,3] shift of a group |
| COCc1occc1F | 37.3 ± 2.1 | -59.9 ± 0.6 | ring opening |
| COCC1=C(F)CC1=O | 43.8 ± 2.1 | -47.3 ± 0.6 |  |
| COCC1(F)C=CC1=O | 45.3 ± 0.7 | -44.9 ± 0.6 |  |

C/C=C/C(C)C(=O)F

| product | barrier (kcal/mol) | reaction energy (kcal/mol) | kind |
|---|---|---|---|
| C/C=C/C(C)=C=O.F | 61.5 ± 0.6 | 27.8 ± 0.6 | loss of hydrogen fluoride |
| CC1=C[C@H](C)O[C@@H]1F | 70.4 ± 0.6 | 7.1 ± 0.6 |  |
| C=C[C@H]1[C@H](C)[C@@]1(O)F | 76.6 ± 0.6 | 32.0 ± 0.6 |  |
| C/C=C/C(C)=C(/O)F | 80.6 ± 0.6 | 18.0 ± 0.6 | [1,3] hydrogen shift |
| C#CC.C/C=C(\O)F | 81.4 ± 0.6 | 58.5 ± 0.6 |  |

ClCc1ncccn1

| product | barrier (kcal/mol) | reaction energy (kcal/mol) | kind |
|---|---|---|---|
| Cl/C=C1\N=CC=CN1 | 71.7 ± 0.6 | 24.6 ± 0.6 | [1,3] hydrogen shift |
| ClCc1ncc[c-][nH+]1 | 89.0 ± 0.6 | 42.0 ± 0.6 | [1,2] hydrogen shift |
| Cl[C@@]12C[C@@H](C=N1)C=N2 | 93.8 ± 0.6 | 31.6 ± 0.6 |  |
| ClCC1=NC=C=CN1 | 123.6 ± 0.6 | 57.4 ± 0.6 |  |

C[C@H](N)[C@@]12C(F)=NC[C@@H]1[C@H]2[SiH3]

| product | barrier (kcal/mol) | reaction energy (kcal/mol) | kind |
|---|---|---|---|
| C[C@H](N)C1=C(F)N=CC[C@H]1[SiH3] | 63.8 ± 0.8 | -1.4 ± 0.8 |  |
| CC=N.FC1=NC[C@@H]2[C@@H]([SiH3])[C@H]12 | 83.8 ± 0.8 | 21.6 ± 0.8 |  |

CP(C)c1nccc(S)n1

| product | barrier (kcal/mol) | reaction energy (kcal/mol) | kind |
|---|---|---|---|
| CP(C)c1nccc(=S)[nH]1 | 27.9 ± 0.7 | -2.5 ± 0.7 | [1,3] hydrogen shift |
| CP(C)C1=NC(=S)CC=N1 | 63.0 ± 0.7 | 24.0 ± 0.7 | hydrogen shift |
| CP1CC12N=CCC(S)=N2 | 72.9 ± 0.7 | 29.1 ± 0.7 |  |